Easiest reactions found, calculated (gas phase, no zero-point energy; products apart; closed-shell steps only; machine-learned potential)

{
  "reactant": "CC(C)CC#CO",
  "reactions_kcal_mol": [
    {
      "product": "C=C=CO.C=CC",
      "barrier": 58.4,
      "reaction_energy": 19.5,
      "error": 0.3,
      "type": "loss of propene"
    },
    {
      "product": "CC(C)CC=C=O",
      "barrier": 60.8,
      "reaction_energy": -29.5,
      "error": 0.3
    },
    {
      "product": "CC(C)/C=C\\[C]O",
      "barrier": 73.9,
      "reaction_energy": 25.6,
      "error": 0.3,
      "type": "[1,2] hydrogen shift"
    },
    {
      "product": "CC1(C)C/C1=C\\O",
      "barrier": 75.5,
      "reaction_energy": -6.8,
      "error": 2.0
    },
    {
      "product": "CC(C)C=C=C=O.[H][H]",
      "barrier": 80.9,
      "reaction_energy": 18.5,
      "error": 0.3,
      "type": "loss of hydrogen"
    }
  ]
}